Calculated reactions, lowest barriers found (gas phase, no zero-point energy; machine-learned potential, ±1.8 kJ/mol)

product, reaction energy, barrier (kJ/mol)

Reactions of CN1CC=C1F
C=C/C(F)=N/C	-109	117  (ring opening)
C=C/C(F)=N\C	-96	167  (ring opening)
CN1C/C1=C/F	58	455